Isomers by computed energy, eV (gas phase, electronic energies; best shapes found)

isomer,energy
OC1NCCNC1=S,0.00
O=CNCC/N=C/S,0.27 ± 0.03
OC1NCCN=C1S,0.55 ± 0.02
NCC/N=C(/S)C=O,1.04 ± 0.02

isomer,energy
C/C(=C/C(=O)O)CN,0.00
CC1=CC(O)(O)NC1,0.33 ± 0.02
C/C(C=C(O)O)=C\N,0.88 ± 0.02
CC(=C=C(O)O)CN,1.92 ± 0.02

isomer,energy
CC/C(CC(C)(O)CO)=N\C,0.00
CC/C(=C\C(C)(O)CO)NC,0.35 ± 0.03
CC[C@H](NC)[C@H]1O[C@]1(C)CO,1.00 ± 0.03
CC[C@H](NC)[C@H]1OC[C@]1(C)O,1.05 ± 0.03

isomer,energy
CC1(O)CNCCC1=O,0.00
C=NCC(C)(O)C(C)=O,0.61 ± 0.03
C=C(O)C1(C)CNCO1,0.87 ± 0.03
C=NCC(C)(O)C(=C)O,1.19 ± 0.03

isomer,energy
C#C/C(=C\CC)C(O)Cl,0.00
C=C=C(/C=C/C)C(O)Cl,0.00
C=C=C(C(O)Cl)C1CC1,0.35 ± 0.03

isomer,energy
C/C(CN)=C(\C)CCl,0.00
C=C(CN)C(C)CCl,0.00
C[C@H](CCl)[C@@]1(C)CN1,0.35 ± 0.02
[CH2-]/[NH+]=C(/C)C(C)CCl,1.40 ± 0.02

isomer,energy
COP1(=O)OC=CCO1,0.00
C=C1COP(=O)(OC)O1,0.09 ± 0.03
C#CCOP(=O)(O)OC,1.03 ± 0.03
C=C=COP(=O)(O)OC,1.04 ± 0.03
C#CCOP1(O)(O)CO1,3.10 ± 0.03

isomer,energy
C#C/C=C\C(=O)CC,0.00
CCC1=CC=C=CO1,0.89 ± 0.01
CCC12C=CC1=CO2,2.28 ± 0.02
CCC1C=CC#CO1,2.51 ± 0.02

isomer,energy
CC1(O)N=CC2(CC2)N1,0.00
C=N/C(C)=N\C(=C)CO,0.61 ± 0.03
C=NC(C)(O)N=C1CC1,1.32 ± 0.03

isomer,energy
C#CCC(=N)[O-],0.00
C#C/C=C(/N)[O-],0.05 ± 0.02
[CH-]=C=CC(=N)O,0.45 ± 0.02